Calculated barriers (electronic energies, gas phase; relative to separate molecules; closed-shell steps only)

From COC(=O)c1ccco1.FB(F)F
→ CF.O=C(OB(F)F)c1ccco1: barrier 55.4 ± 0.9 kcal/mol

* * *

From CNSC(CCO)NO
→ C[NH+]=S.N=CCCO.[OH-]: barrier 53.7 ± 2.2 kcal/mol
→ CNSO.N=CCCO: barrier 55.9 ± 0.8 kcal/mol
→ CNSC(=N)CCO.O: barrier 61.3 ± 0.6 kcal/mol
→ C=CC(NO)SNC.O: barrier 71.8 ± 0.6 kcal/mol
→ CNSC(O)NCCO: barrier 83.8 ± 0.6 kcal/mol
→ CNSCCCO.N=O: barrier 104.1 ± 0.8 kcal/mol